Calculated barriers (gas phase, no zero-point energy; ±0.5 kcal/mol)

CCN(C)C(N)S
- CCN(C)C=N.S: activation energy 23 kcal/mol  (loss of hydrogen sulfide)
- CCN(C)C([NH3+])[S-]: activation energy 32 kcal/mol  ([1,3] hydrogen shift)
- CC[NH+](C)C=N.[SH-]: activation energy 53 kcal/mol
- CCNC.N=CS: activation energy 56 kcal/mol